Isomers by computed energy, kJ/mol (electronic energies, gas phase; best shapes found; ±3 kJ/mol)

isomer,energy
C[C@]1(N)CSC[C@@H]1CN,0
CC(=N)CSCCCN,49
CSCC(CN)C(C)=N,51
C=C(CN)C(C)(N)CS,82